Calculated reaction energies (electronic energies, gas phase; reactants and products apart; closed-shell steps only)

O[C@@H](S)[C@]1(CCl)C[C@H]1Cl

| product | reaction energy (kcal/mol) | kind |
|---|---|---|
| O.S=C[C@]1(CCl)C[C@H]1Cl | 12.0 ± 0.6 | loss of water |
| O=C[C@]1(CCl)C[C@H]1Cl.S | 11.5 ± 0.7 | loss of hydrogen sulfide |

---

CCOC(N)=S.CNOC1C=N1

| product | reaction energy (kcal/mol) | kind |
|---|---|---|
| CCO[C@@](N)(S)[C@H]1N=C1ONC | -1.5 ± 0.8 | addition |

---

CO[C@@H](O)[C@]1(O)CNSN1

| product | reaction energy (kcal/mol) | kind |
|---|---|---|
| COC(O)C(=O)CNSN | 2.6 ± 0.7 |  |
| CO.O=CC1(O)CNSN1 | 16.1 ± 0.7 | loss of methanol |
| CO[C@@H](O)[C@](O)(CN)N=S | 18.7 ± 2.1 |  |
| CO.O=C1CNSNC1O | 14.6 ± 0.7 | loss of methanol |
| CO/C(O)=C(\O)CNSN | 13.6 ± 0.7 |  |

---

CC1(C=S)CN1.FC1=C(F)ON1

| product | reaction energy (kcal/mol) | kind |
|---|---|---|
| C[C@@]1([C@@H](S)[C@]2(F)ON=C2F)CN1 | -46.8 ± 0.8 | addition |